Calculated reactions, lowest barriers found (gas phase, electronic energies; reactants and products apart; closed-shell steps only; machine-learned potential)

Start: COC1(C=S)NC1(C)C
- CO/C(=C\[S-])[NH+]=C(C)C: barrier 116 ± 3 kJ/mol, ΔE = +27 ± 3 kJ/mol
- C=C(C)N/C(=C\S)OC: barrier 117 ± 3 kJ/mol, ΔE = -35 ± 3 kJ/mol
- CC1(C)N=C1C=S.CO: barrier 283 ± 3 kJ/mol, ΔE = +114 ± 3 kJ/mol
- C=C(C)C(N)(C=S)OC: barrier 302 ± 3 kJ/mol, ΔE = -21 ± 3 kJ/mol
- CC1(C)NC1=C=S.CO: barrier 352 ± 3 kJ/mol, ΔE = +142 ± 3 kJ/mol

---

Start: N/C=C/OO.O=C1N=CC=N1
- N=C[C@H](OO)[C@H]1C=NC(=O)N1: barrier 71 ± 3 kJ/mol, ΔE = -169 ± 3 kJ/mol
- N=CC(OO)C1(O)N=CC=N1: barrier 73 ± 3 kJ/mol, ΔE = -83 ± 3 kJ/mol
- O=C1N=CC(N/C=C/OO)N1: barrier 104 ± 3 kJ/mol, ΔE = -128 ± 3 kJ/mol

---

Start: C=CC1=C(NC)N(C)C(C)C1
- C/C=C1/CC(C)N(C)/C1=N/C: barrier 154 ± 3 kJ/mol, ΔE = -22 ± 3 kJ/mol
- C=CC1=C([N-]C)[NH+](C)C(C)C1: barrier 217 ± 3 kJ/mol, ΔE = +122 ± 3 kJ/mol

---

Start: ClC1NCC2=C1OO2.O=NCC(S)S
- SC(S)/C=N/O[C@]12CN[C@@H](Cl)[C@H]1OO2: barrier 61 ± 4 kJ/mol, ΔE = -293 ± 4 kJ/mol

---

Start: C[C@H]1C[C@]1(C=N)N=N
- CC1C/C1=C/N.N#N: barrier 95 ± 2 kJ/mol, ΔE = -157 ± 2 kJ/mol
- CC1C/C1=C\N.N#N: barrier 96 ± 2 kJ/mol, ΔE = -158 ± 2 kJ/mol
- C=CC/C(=C\N)N=N: barrier 139 ± 2 kJ/mol, ΔE = -14 ± 2 kJ/mol
- C/C=C/C(C=N)=N\N: barrier 164 ± 2 kJ/mol, ΔE = -64 ± 2 kJ/mol
- C=C(C)/C(C=N)=N\N: barrier 178 ± 2 kJ/mol, ΔE = -60 ± 2 kJ/mol
- C=CC/C(C=N)=N/N: barrier 216 ± 2 kJ/mol, ΔE = -47 ± 2 kJ/mol
- C/C=C\C(=C/N)N=N: barrier 248 ± 2 kJ/mol, ΔE = -29 ± 2 kJ/mol

---

Start: CC1CCNC[Si]1(C)C
- C=CC(C)[Si](C)(C)CN: barrier 295 ± 3 kJ/mol, ΔE = +58 ± 3 kJ/mol
- CC(CC=N)[Si](C)(C)C: barrier 342 ± 9 kJ/mol, ΔE = +12 ± 3 kJ/mol
- [CH2-][Si]1(C)C(C)CC[NH+]1C: barrier 393 ± 3 kJ/mol, ΔE = +147 ± 3 kJ/mol
- C.CC1=[Si](C)CNCC1: barrier 406 ± 3 kJ/mol, ΔE = +216 ± 3 kJ/mol
- C.CC1CCNC=[Si]1C: barrier 412 ± 3 kJ/mol, ΔE = +199 ± 3 kJ/mol
- C=C[Si](C)(C)CNCC: barrier 443 ± 3 kJ/mol, ΔE = +78 ± 3 kJ/mol
- C=NC[Si](C)(C)C(C)C: barrier 448 ± 3 kJ/mol, ΔE = +56 ± 3 kJ/mol

---

Start: C=C(C)C1ON2CC1C2
- CC(C)=CON1C=CC1: barrier 277 ± 3 kJ/mol, ΔE = +48 ± 3 kJ/mol

---

Start: C=CCC(N)C#CNC
- C=CCC(=C=CN)NC: barrier 148 ± 3 kJ/mol, ΔE = -21 ± 3 kJ/mol
- C=CCC1[NH2+]/C1=C\[N-]C: barrier 309 ± 3 kJ/mol, ΔE = +119 ± 3 kJ/mol
- CNC#C[C@H]1C[C@@H](C)N1: barrier 314 ± 3 kJ/mol, ΔE = +24 ± 3 kJ/mol
- C#CNC.C=C/C=C/N: barrier 347 ± 3 kJ/mol, ΔE = +74 ± 3 kJ/mol
- CNC#CC1CCCN1: barrier 419 ± 3 kJ/mol, ΔE = -41 ± 3 kJ/mol